Isomers by computed energy, kcal/mol (gas phase, electronic energies; best shapes found; ±0.5 kcal/mol)

| isomer | energy |
|---|---|
| CC(C)(O)/N=C/O | 0.0 |
| CC(C)=NC(O)O | 4.7 |
| CC(C)N1OC1O | 47.9 |